Addition, calculated (electronic energies, gas phase; relative to separate molecules; closed-shell steps only; machine-learned potential)

barrier, reaction energy in kcal/mol
C=NP.CN(N)C=C=S | CN(N)/C=C(/[S-])C[N+]#[PH2] | 11 ± 1 | -11 ± 1
C=CS/C=C\S.F/C(S)=C1\CN1 | C[C@@H](S/C=C\S)[C@]1(C(F)=S)CN1 | 14 ± 1 | -52 ± 1
COC(=O)CCC#N.O=CO | COC(O)(CCC#N)OC=O | 15 ± 1 | 6 ± 1
ClC1=NCC1Cl.S/C=C1\CO1 | S=C[C@@]1([C@]2(Cl)NC[C@@H]2Cl)CO1 | 17 ± 1 | -31 ± 1
Br.CC(=O)CCOC(C)=O | CC(=O)OCCC(C)(O)Br | 19 ± 1 | -12 ± 1
COC(=O)CC=O.Cl | COC(=O)CC(O)Cl | 24 ± 1 | -15 ± 1
C=P.CC(=O)OCCCO | C=C(OCCCO)OPC | 32 ± 1 | -6 ± 1
C#CCOC(C)=O.NN | C#CCOC(C)(O)NN | 36 ± 1 | -2 ± 1
CC(=O)OCC=O.NO | CC(O)(ON)OCC=O | 40 ± 1 | 1 ± 1
C=C1SCCS1.CC(=S)/N=C/Br | C=C1SC[C@@H]([C@H](Br)/N=C(/C)S)S1 | 41 ± 1 | -25 ± 1
C=P.COC(=O)CS | CO/C(=C\S)OCP | 41 ± 1 | 14 ± 1
C=C(Cl)CNC.C=NC(=O)N=O | C=C(Cl)C(C/N=C(\O)N=O)NC | 42 ± 2 | -25 ± 2
C#CCC(=O)OC.NO | C=C(CC(=O)OC)ON | 48 ± 1 | -34 ± 1
C=P.COC(=O)CC1CCC1 | C=PC(O)(CC1CCC1)OC | 51 ± 1 | 6 ± 1
Cc1ccoc1C.N=CC1CO1 | C[C@@H]1C=CO[C@@]1(C)/N=C\[C@@H]1CO1 | 54 ± 1 | -1 ± 1
CC1(F)N=C1N.CCC#CPS | CC/C=C(/NC1=NC1(C)F)PS | 61 ± 1 | -28 ± 1
C/C(Br)=C/N.N=CSN=C=O | CC(Br)(CN)/N=C\SN=C=O | 62 ± 1 | -16 ± 1
CC(=O)OCC(F)F.c1ccoc1 | O=C(CC1C=CCO1)OCC(F)F | 63 ± 1 | -3 ± 1
C=C(Br)C(N)=O.NC1=CCP1N | CC(Br)(NP1CC=C1N)C(N)=O | 63 ± 1 | -24 ± 1
CC(=O)C(Cl)Br.O=CC#CBr | CC(=O)C(Cl)(Br)C(Br)=C=CO | 63 ± 1 | -22 ± 1
C=CCOC(C)=O.C=CO | C=CCOC(C)OCC=O | 68 ± 1 | 8 ± 1
C=[N+](C)[O-].COC(C)=O | COC(C)(O)/C=[N+](/C)[O-] | 68 ± 1 | -2 ± 1
C=P.CC(=O)OCCCO | CPCC(=O)OCCCO | 69 ± 1 | -29 ± 1
C#CCOC(C)=O.c1cc[nH]c1 | CC(=O)OC/C=C\n1cccc1 | 78 ± 1 | -37 ± 1
CC(=O)O.COC(=O)CCCl | CC(O)(O)COC(=O)CCCl | 85 ± 1 | 0 ± 1